Computed activation energies (electronic energies, gas phase; relative to separate molecules; ±4 kJ/mol)

product, barrier (kJ/mol)

CC(=N)CC=S.CC1=NC1C=N
C[C@H](CC=S)N[C@@]1(C)N=C1C=N	127
CC(=N)CCSC1(C)N=C1C=N	140